Calculated reactions, lowest barriers found (gas phase, no zero-point energy; products apart; closed-shell steps only)

Start: CP(C)/C=N/N
- CP(C)C#N.N: ΔE -1.03 ± 0.02 eV, barrier 2.49 ± 0.02 eV
- C/P=C/N(C)N: ΔE 0.57 ± 0.02 eV, barrier 3.41 ± 0.02 eV

Start: CC(=O)/C=N/N
- C=C1OC1NN: ΔE 1.81 ± 0.02 eV, barrier 2.48 ± 0.02 eV
- CC(=O)C#N.N: ΔE -0.41 ± 0.02 eV, barrier 2.75 ± 0.02 eV
- CC(O)=C=NN: ΔE 1.34 ± 0.02 eV, barrier 2.80 ± 0.02 eV
- [CH]N(N)C(C)=O: ΔE 1.74 ± 0.02 eV, barrier 2.87 ± 0.02 eV
- CC(=O)CN=N: ΔE 0.42 ± 0.02 eV, barrier 2.99 ± 0.02 eV
- C=C(O)/C=N/N: ΔE 0.34 ± 0.02 eV, barrier 3.02 ± 0.02 eV
- C/C(O)=C\N=N: ΔE 0.53 ± 0.02 eV, barrier 3.49 ± 0.02 eV
- C=C([O-])CN=[NH2+]: ΔE 2.52 ± 0.09 eV, barrier 3.62 ± 0.02 eV

Start: N/N=C\F
- C#[N+][NH-].F: ΔE 1.70 ± 0.01 eV, barrier 2.56 ± 0.01 eV
- F.[C-]#[N+]N: ΔE 1.17 ± 0.01 eV, barrier 2.63 ± 0.01 eV
- NN[C]F: ΔE 1.37 ± 0.01 eV, barrier 3.06 ± 0.01 eV
- [NH-]/[NH+]=C\F: ΔE 1.34 ± 0.01 eV, barrier 3.29 ± 0.01 eV

Start: N/N=C\Cc1ccccc1
- N=N[C@@H]1C[C@@]12C=CC=CC2: ΔE 1.88 ± 0.03 eV, barrier 2.84 ± 0.03 eV
- C1=C[C@@H]2CC=NN[C@H]2C=C1: ΔE 0.81 ± 0.03 eV, barrier 3.34 ± 0.09 eV
- NN[C]Cc1ccccc1: ΔE 1.77 ± 0.03 eV, barrier 3.53 ± 0.03 eV
- C#[N+][NH-].Cc1ccccc1: ΔE 1.98 ± 0.03 eV, barrier 3.70 ± 0.03 eV
- N=NCCc1ccccc1: ΔE 0.25 ± 0.03 eV, barrier 4.24 ± 0.03 eV
- N/N=C\C=C1C=CCC=C1: ΔE 1.00 ± 0.03 eV, barrier 4.24 ± 0.03 eV

Start: N/N=C/C(N)=O
- N=C(O)/C=N/N: ΔE 0.57 ± 0.02 eV, barrier 2.08 ± 0.02 eV
- NN=C=C(N)O: ΔE 2.06 ± 0.02 eV, barrier 2.72 ± 0.02 eV
- N.N#CC(N)=O: ΔE -0.37 ± 0.02 eV, barrier 2.80 ± 0.02 eV
- N=N/C=C(\N)O: ΔE 0.94 ± 0.02 eV, barrier 3.45 ± 0.02 eV

Start: COC/C=N/N
- C=CNN.C=O: ΔE 0.70 ± 0.02 eV, barrier 2.46 ± 0.02 eV
- COCC#N.N: ΔE -0.78 ± 0.02 eV, barrier 2.65 ± 0.02 eV
- CO/C=C/NN: ΔE 0.40 ± 0.02 eV, barrier 2.92 ± 0.02 eV
- COCCN=N: ΔE 0.22 ± 0.02 eV, barrier 3.03 ± 0.02 eV